Lowest calculated barriers found (gas phase, electronic energies; products apart; closed-shell steps only; ±2 kJ/mol)

**COS/C(=C/O)OOO**

| product | barrier (kJ/mol) | reaction energy (kJ/mol) | kind |
|---|---|---|---|
| COSC(=O)C(O)OO | 10 | -289 | [1,3] shift of a group |

**CC[C@@](C)(F)[C@@H](C)Cl**

| product | barrier (kJ/mol) | reaction energy (kJ/mol) | kind |
|---|---|---|---|
| C=C(CC)C(C)Cl.F | 240 | 74 | loss of hydrogen fluoride |
| C=CC(C)(F)CC.Cl | 246 | 86 | loss of hydrogen chloride |
| CC/C(C)=C(\C)Cl.F | 256 | 66 | loss of hydrogen fluoride |
| C/C=C(\C)C(C)Cl.F | 258 | 64 | loss of hydrogen fluoride |
| CC[C@@H](C)[C@@](C)(F)Cl | 302 | 5 |  |
| C=C(F)C(C)Cl.CC | 501 | 118 | loss of ethane |

**CC(=O)CCC(CO)C(C)(C)C**

| product | barrier (kJ/mol) | reaction energy (kJ/mol) | kind |
|---|---|---|---|
| C/C(O)=C/CC(CO)C(C)(C)C | 314 | 38 | [1,3] hydrogen shift |
| C=C(CCC(C)=O)C(C)(C)C.O | 316 | 48 | loss of water |
| C.CC(C)(C)C(CO)CC=C=O | 404 | 125 | loss of methane |

**C[C@@]1(ON)OC(=O)[C@@H](N)O1**

| product | barrier (kJ/mol) | reaction energy (kJ/mol) | kind |
|---|---|---|---|
| CC(=O)ON.[NH2+]=CC(=O)[O-] | 119 | 117 | retro-[3+2] cycloaddition |
| C=C(ON)OC(=O)C(N)O | 301 | 116 |  |
| CC1(ON)OC(N)=C(O)O1 | 375 | 125 | [1,3] hydrogen shift |